Computed reactions and barriers (gas phase, no zero-point energy; reactants and products apart; closed-shell steps only)

C/[C:1](=C/C(F)=N\[SiH3:2])CO → C[CH:1](/C=C(/F)N=[SiH2:2])CO ([1,5] hydrogen shift): broken Si2-H3; formed C1-H3; Ea = 36 ± 1 kcal/mol   energy change 22 ± 1 kcal/mol

---

C=[C:1]=C(N)/N=N\C=[O:2] → C=[C:1]1C(N)=NN=C[O:2]1 (ring closure (ring of 6)): formed C1-O2; Ea = 15 ± 1 kcal/mol   energy change -44 ± 1 kcal/mol

C=[C:1]=C(N)/N=N\[CH:2]=O → C=[CH:1]/C(N)=N\N=[C:2]=O ([1,5] hydrogen shift): broken C2-H3; formed C1-H3; Ea = 15 ± 1 kcal/mol   energy change -50 ± 1 kcal/mol

C=[C:1]=C(/N=N\[CH:3]=[O:4])[NH2:2] → C=[C:1]1C(=[NH:2])N=N[CH:3]1[OH:4] (rearrangement): broken N2-H5; formed C1-C3, O4-H5; Ea = 34 ± 1 kcal/mol   energy change -34 ± 1 kcal/mol

---

CC(C)(N)/[C:1](CC=[NH:3])=[CH:2]/ON → CC(C)(N)[C@H:1]1CC=[N:3][C@H:2]1ON (rearrangement): broken N3-H4; formed C1-H4, C2-N3; Ea = 80 ± 1 kcal/mol   energy change -17 ± 1 kcal/mol

CC(C)(N)/[C:1](CC=[NH:3])=[CH:2]/ON → CC(C)(N)[C:1]1([CH2:2]ON)CC=[N:3]1 (rearrangement): broken N3-H4; formed C1-N3, C2-H4; Ea = 89 ± 1 kcal/mol   energy change 9 ± 1 kcal/mol

C[C:1](C)([NH2:2])/[C:3](=C/ON)CC=N → C[C:1](C)=[NH:2].N=CC/[CH:3]=C\ON (fragmentation): broken C1-C3, N2-H4; formed C3-H4; Ea = 98 ± 1 kcal/mol   energy change 17 ± 1 kcal/mol

CC(C)(N)/C(=C/ON)[CH2:1][CH:2]=[NH:3] → CC(C)(N)/C(=C/ON)[CH3:1].[CH:2]#[N:3] (loss of hydrogen cyanide): broken C1-C2, N3-H4; formed C1-H4; Ea = 101 ± 1 kcal/mol   energy change 9 ± 1 kcal/mol

---

C/C(C#[CH:1])=[NH+]/[BH2-:2]C → CC(=C=[CH2:1])N[BH:2]C ([1,5] hydrogen shift): broken B2-H3; formed C1-H3; Ea = 18 ± 1 kcal/mol   energy change -37 ± 1 kcal/mol

---

CC#CC(C(N=O)=[C:2]=S)=[O:1] → CC#CC1=C(N=O)[C:2](=S)[O:1]1 (ring closure (ring of 4)): formed O1-C2; Ea = 21 ± 1 kcal/mol   energy change 18 ± 1 kcal/mol

C[C:1]#CC(=O)C(=C=S)N=[O:2] → C[C:1]1=C=C([O-])C(C#[S+])=N[O:2]1 (ring closure (ring of 6)): formed C1-O2; Ea = 30 ± 2 kcal/mol   energy change 21 ± 2 kcal/mol

O=NC(=C=S)C(C#C[CH3:1])=[O:2] → O=NC(=C=S)C(=C=C=[CH2:1])[OH:2] ([1,5] hydrogen shift): broken C1-H3; formed O2-H3; Ea = 65 ± 1 kcal/mol   energy change 18 ± 1 kcal/mol

---

C/[N:1]=[CH:2]\CON.CN[CH:4](S)C=[CH2:3] → CN/[C:4](S)=C\[CH2:3][N:1](C)[CH2:2]CON (addition): broken C4-H5; formed N1-C3, C2-H5; Ea = 38 ± 1 kcal/mol   energy change -21 ± 1 kcal/mol

---

CC1CC(=S)[CH2:1][N:2]1[NH2:3] → CC1CC(=S)[CH:1]=[N:2]1.[NH3:3] (loss of ammonia): broken C1-H4, N2-N3; formed N3-H4; Ea = 54 ± 1 kcal/mol   energy change -15 ± 1 kcal/mol

CC1N(N)CC(=[S:2])[CH2:1]1 → CC1N(N)CC([SH:2])=[CH:1]1 (rearrangement): broken C1-H3; formed S2-H3; Ea = 62 ± 1 kcal/mol   energy change 4 ± 1 kcal/mol

C[CH:1]1CC(=S)CN1[NH2:2] → C[C:1]1=[N+]([NH-:2])CC(=S)C1.[H:3][H:4] (loss of hydrogen): broken C1-H3, N2-H4; formed H3-H4; Ea = 63 ± 1 kcal/mol   energy change 42 ± 1 kcal/mol

CC1CC(=[S:1])[CH2:2]N1N → CC1CC([SH:1])=[CH:2]N1N ([1,3] hydrogen shift): broken C2-H3; formed S1-H3; Ea = 67 ± 1 kcal/mol   energy change 0 ± 1 kcal/mol

N[N:3]1CC(=S)C[CH:2]1[CH3:1] → N[NH:3]CC(=S)C[CH:2]=[CH2:1] (rearrangement): broken C1-H4, C2-N3; formed N3-H4; Ea = 75 ± 1 kcal/mol   energy change 19 ± 1 kcal/mol

C[CH:1]1CC(=S)C[N:2]1[NH2:3] → C[CH2:1]CC(=S)C[N:2]=[NH:3] (rearrangement): broken C1-N2, N3-H4; formed C1-H4; Ea = 78 ± 2 kcal/mol   energy change 12 ± 1 kcal/mol

---

C[C@@H](O)[C@:1](C)(/N=C\[NH2:2])[O:3][NH2:4] → CC(O)/[C:1](C)=N/C=[NH:2].[O-:3][NH3+:4] (fragmentation): broken C1-O3, N2-H5; formed N4-H5; Ea = 32 ± 1 kcal/mol   energy change 43 ± 1 kcal/mol

C[C@@H](O)[C@:1](C)(/N=C\N)[O:2][NH2:3] → C[C@@H](O)[C@:1](C)(/N=C\N)[NH2+:3][O-:2] ([1,2] shift of a group): broken C1-O2; formed C1-N3; Ea = 48 ± 2 kcal/mol   energy change 6 ± 1 kcal/mol

C[C@@](/N=C\N)(ON)[C@@H:2]([CH3:1])[OH:3] → CC(/N=C\N)(ON)[CH:2]=[O:3].[CH4:1] (loss of methane): broken C1-C2, O3-H4; formed C1-H4; Ea = 86 ± 1 kcal/mol   energy change 14 ± 1 kcal/mol